Loss of methane, calculated (electronic energies, gas phase; products apart; closed-shell steps only)

(reaction energy, barrier; eV)
- C[OH+][BH-](C)C → C.CB(C)O: -2.14 ± 0.02, 2.65 ± 0.02
- CO[C@@H](C(C)C)[C@@H](C)N → C.COC(C=N)C(C)C: 0.63 ± 0.03, 3.64 ± 0.09
- CC(C)N(C)C(C)C → C.C=CN(C)C(C)C: 0.60 ± 0.02, 3.65 ± 0.09
- COC(C)(C)C(C)(C)F → C.C=C(OC)C(C)(C)F: 0.74 ± 0.03, 3.98 ± 0.09
- COC(=N)N(C#N)C[SiH](C)C → C.COC(=N)N(C#N)/C=[SiH]/C: 2.09 ± 0.03, 4.01 ± 0.03
- C[C@@]1(O)CCC(=N)[C@H]1Cl → C.N=C1CCC(=O)C1Cl: 0.60 ± 0.03, 4.06 ± 0.03
- CCCN1CCC(C)C1 → C.C=CN1CCC(C)C1: 0.67 ± 0.03, 4.16 ± 0.09
- CC[C@@H]1[C@H](C)[C@@]1(C)O → C.CC[C@H]1C(=O)[C@H]1C: 0.99 ± 0.01, 4.23 ± 0.02
- C[C@@H]1C[C@@]12C[C@@]2(C)S → C.C[C@@H]1C[C@@]12CC2=S: 1.15 ± 0.02, 4.25 ± 0.09
- CSN/C=C(\C)S → C.CSNC=C=S: 1.29 ± 0.02, 4.49 ± 0.02